Computed reactions, easiest found (gas phase, electronic energies; reactants and products apart; closed-shell steps only)

From C=C(C)C(=O)S.C=CC(S)CO
1. C=C(C)C(=S)O[C@@H](C)[C@@H](S)CO; barrier 139 ± 4 kJ/mol   ΔE = -68 ± 4 kJ/mol  (addition)
2. C=C(C)C(=S)OCCC(S)CO; barrier 148 ± 4 kJ/mol   ΔE = -53 ± 4 kJ/mol  (addition)
3. C=C(C[C@@H](C)[C@@H](S)CO)C(=O)S; barrier 149 ± 4 kJ/mol   ΔE = -108 ± 4 kJ/mol  (addition)

---

From CC/C(=C\N)CCN
1. C=C/C(=C/N)CC.N; barrier 289 ± 2 kJ/mol   ΔE = 33 ± 2 kJ/mol  (loss of ammonia)
2. CC[C@@H]1CCN[C@H]1N; barrier 289 ± 3 kJ/mol   ΔE = -47 ± 2 kJ/mol
3. CCC(C=N)CCN; barrier 297 ± 2 kJ/mol   ΔE = -7 ± 2 kJ/mol  ([1,3] hydrogen shift)
4. C.C=C(C=N)CCN; barrier 297 ± 2 kJ/mol   ΔE = 60 ± 2 kJ/mol  (loss of methane)

---

From C=C(O)OC(=C)OC
1. C=C=O.COC(C)=O; barrier 84 ± 1 kJ/mol   ΔE = -79 ± 1 kJ/mol  (loss of ketene)
2. C=C=O.C=C=O.CO; barrier 170 ± 1 kJ/mol   ΔE = 95 ± 1 kJ/mol
3. C=C(OC)OC(C)=O; barrier 210 ± 1 kJ/mol   ΔE = -105 ± 1 kJ/mol  ([1,3] hydrogen shift)
4. C#COC.CC(=O)O; barrier 231 ± 1 kJ/mol   ΔE = 60 ± 1 kJ/mol  (loss of acetic acid)
5. C=C(O)CC(=O)OC; barrier 247 ± 1 kJ/mol   ΔE = -148 ± 1 kJ/mol  ([1,3] shift of a group)